Computed activation energies (gas phase, no zero-point energy; relative to separate molecules; closed-shell steps only; from a machine-learned potential)

reactant: C=NS[CH2:1]N=[S:2].C[C:3](CCF)=[NH:4]
product: C=NS/[CH:1]=N\[S:2][C:3](C)(CCF)[NH2:4]
bonds: broken C1–H5; formed S2–C3, H5–N4
barrier: 47 ± 9 kJ/mol

reactant: C=NSC[N:1]=[S:2].FCCC([CH3:3])=[NH:4]
product: C=NSC[NH:1][S:2][NH:4]C(CCF)=[CH2:3]
bonds: broken C3–H5; formed N1–H5, S2–N4
barrier: 61 ± 9 kJ/mol

reactant: C=NSC[N:1]=[S:2].CC(CCF)=[NH:3]
product: C=NSC[NH:1][S:2]/[N:3]=C(/C)CCF
bonds: broken N3–H4; formed N1–H4, S2–N3
barrier: 84 ± 9 kJ/mol

reactant: CC(=[NH:3])[CH2:4]CF.S=NCS[N:2]=[CH2:1]
product: C/C([NH:3][CH2:1][NH:2]SCN=S)=[CH:4]\CF
bonds: broken C4–H5; formed C1–N3, N2–H5
barrier: 122 ± 9 kJ/mol

reactant: C=C[C@:1]([C@H](N)OC)([NH2:2])[F:3]
product: C=C[C:1](C(N)OC)=[NH:2].[FH:3]
bonds: broken C1–F3, N2–H4; formed F3–H4
barrier: 165 ± 3 kJ/mol

reactant: C=C[C@](N)(F)[C@H:1]([NH2:2])[O:3]C
product: C=CC(N)(F)[CH:1]=[NH:2].C[OH:3]
bonds: broken C1–O3, N2–H4; formed O3–H4
barrier: 252 ± 3 kJ/mol

reactant: C=[CH:1][C@:2](F)([C@H](N)OC)[NH2:3]
product: C=[CH2:1].COC(N)[C:2](F)=[NH:3]
bonds: broken C1–C2, N3–H4; formed C1–H4
barrier: 342 ± 9 kJ/mol

reactant: N#CS[C@:1]12[CH2:2][C@H:3]1[CH2:4]2
product: N#CS[C:1](=[CH2:2])[CH:3]=[CH2:4]
bonds: broken C1–C4, C2–C3
barrier: 174 ± 2 kJ/mol

reactant: C(#[N:1])[S:2][C@:3]12C[C@H:4]1[CH2:5]2
product: C(=[N:1][CH2:5][C:3]1=[CH:4]C1)=[S:2]
bonds: broken S2–C3, C4–C5; formed N1–C5
barrier: 254 ± 2 kJ/mol

reactant: N#C[S:1][C@:2]12C[C@H:3]1[CH2:4]2
product: N#C[S:1][CH2:4][C:2]1=[CH:3]C1
bonds: broken S1–C2, C3–C4; formed S1–C4
barrier: 292 ± 9 kJ/mol

reactant: CC(F)[NH:1][CH2:2][Cl:3]
product: CC(F)[N:1]=[CH2:2].[ClH:3]
bonds: broken N1–H4, C2–Cl3; formed Cl3–H4
barrier: 131 ± 2 kJ/mol

reactant: C[CH:1]([F:2])[NH:3]CCl
product: C/[CH:1]=[N:3]/CCl.[FH:2]
bonds: broken C1–F2, N3–H4; formed F2–H4
barrier: 201 ± 2 kJ/mol

reactant: ClCN[CH:2]([CH3:1])[F:3]
product: ClCN[CH:2]=[CH2:1].[FH:3]
bonds: broken C1–H4, C2–F3; formed F3–H4
barrier: 207 ± 2 kJ/mol

reactant: F[CH:2]([CH3:1])[NH:3]CCl
product: ClC[NH2:3].F[CH:2]=[CH2:1]
bonds: broken C1–H4, C2–N3; formed N3–H4
barrier: 344 ± 2 kJ/mol

reactant: C[CH:1]([F:2])[NH:3][CH2:4]Cl
product: C[CH:1]=[NH:3].Cl[CH2:4][F:2]
bonds: broken C1–F2, N3–C4; formed F2–C4
barrier: 417 ± 2 kJ/mol

reactant: C/[CH:1]=C1/[C@H](N)[C@@H:3]([OH:4])[O:2]1
product: C[CH2:1]C(C(N)[CH:3]=[O:4])=[O:2]
bonds: broken O2–C3, O4–H5; formed C1–H5
barrier: 164 ± 2 kJ/mol

reactant: C/C=C1/[C@H](N)[C@@H:2]([OH:3])[O:1]1
product: C/C=C(/C(N)[CH:2]=[O:3])[OH:1]
bonds: broken O1–C2, O3–H4; formed O1–H4
barrier: 183 ± 2 kJ/mol

reactant: C/C=[C:1]1\O[C@@H](O)[C@@H:2]1[NH2:3]
product: C/C=[CH:1]\OC(O)[CH:2]=[NH:3]
bonds: broken C1–C2, N3–H4; formed C1–H4
barrier: 308 ± 3 kJ/mol

reactant: CC1(C)CC[O:1]C1(C)[SiH3:2]
product: CC1(C)CC[OH+:1]C1(C)[SiH2-:2]
bonds: broken Si2–H3; formed O1–H3
barrier: 253 ± 3 kJ/mol

reactant: CC1(C)CC[O:1][C:2]1([SiH3])[CH3:3]
product: CC(C)(CC[OH:1])[C:2]([SiH3])=[CH2:3]
bonds: broken O1–C2, C3–H4; formed O1–H4
barrier: 263 ± 3 kJ/mol

reactant: CC1(C)C[CH2:1][O:2][C:3]1(C)[SiH3]
product: CC(C)(C[CH:1]=[O:2])[CH:3](C)[SiH3]
bonds: broken C1–H4, O2–C3; formed C3–H4
barrier: 341 ± 9 kJ/mol

reactant: CC1(C)C(C)([SiH3])[O:3][CH2:2][CH2:1]1
product: CC(C)(C(C)([SiH3])[OH:3])[CH:1]=[CH2:2]
bonds: broken C1–H4, C2–O3; formed O3–H4
barrier: 364 ± 3 kJ/mol

reactant: CC/N=C1/O[CH:1]2C(=C1N)[NH:2]2
product: CC/N=C1/O[CH:1]=C([NH-:2])C1=[NH2+]
bonds: broken C1–N2
barrier: 31 ± 3 kJ/mol

reactant: CC/N=C1/OC2N[C:1]2=C1[NH2:2]
product: CC/N=C1/O[C@@H]2N[C@@H:1]2C1=[NH:2]
bonds: broken N2–H3; formed C1–H3
barrier: 151 ± 3 kJ/mol

reactant: CC1S[C:2](F)=[N:1]1.NC1N[NH:4]C1=[CH2:3]
product: C[C@H]1S[C@:2](F)([CH2:3]C2=[N:4]N[C@H]2N)[NH:1]1
bonds: broken N4–H5; formed N1–H5, C2–C3
barrier: 92 ± 4 kJ/mol

reactant: CC1S[C:2](F)=[N:1]1.N[CH:4]1NNC1=[CH2:3]
product: C[C@H]1S[C@:2](F)([CH2:3]C2=[C:4](N)NN2)[NH:1]1
bonds: broken C4–H5; formed N1–H5, C2–C3
barrier: 128 ± 4 kJ/mol

reactant: COC(C(=N)[NH2:3])[C:2](N)=[CH2:1]
product: CO[C@H]1C(=N)[NH:3][C@:2]1(N)[CH3:1]
bonds: broken N3–H4; formed C1–H4, C2–N3
barrier: 174 ± 3 kJ/mol

reactant: C=C(C(OC)[C:2](N)=[NH:3])[NH2:1]
product: C=C1C(OC)[C:2](N)([NH2:3])[NH:1]1
bonds: broken N1–H4; formed N1–C2, N3–H4
barrier: 187 ± 3 kJ/mol

reactant: C=C(N)C(OC)[C:1](=[NH:2])[NH2:3]
product: C=C(N)C(OC)[C:1]#[N:2].[NH3:3]
bonds: broken C1–N3, N2–H4; formed N3–H4
barrier: 275 ± 3 kJ/mol

reactant: COC(C(=[CH2:1])[NH2:2])[C:3](N)=[NH:4]
product: CO[C@@H]1C(=[NH:2])[CH2:1][NH:4][C@H:3]1N
bonds: broken N2–H5; formed C1–N4, C3–H5
barrier: 336 ± 3 kJ/mol

reactant: C=C(N)[CH:1]([O:2]C)[C:3](=N)[NH2:4]
product: C=C(N)[CH-:1][OH+:2]C.N=[C:3]=[NH:4]
bonds: broken C1–C3, N4–H5; formed O2–H5
barrier: 402 ± 3 kJ/mol

reactant: C=[C:1]([NH2:2])[CH:3](OC)C(=N)N
product: C=[C:1]=[NH:2].CO[CH2:3]C(=N)N
bonds: broken C1–C3, N2–H4; formed C3–H4
barrier: 467 ± 3 kJ/mol

reactant: CC(C)B(O)[C:1]([SiH3:2])=[S:3]
product: CC(C)B(O)[CH:1]1[SiH2:2][S:3]1
bonds: broken Si2–H4; formed C1–H4, Si2–S3
barrier: 182 ± 2 kJ/mol

reactant: C[CH:1](C)[B:2](O)[C:3](=S)[SiH3:4]
product: C[CH:1](C)[C:3](=S)[B:2](O)[SiH3:4]
bonds: broken C1–B2, C3–Si4; formed C1–C3, B2–Si4
barrier: 199 ± 3 kJ/mol

reactant: CC(C)B(O)C([SiH3:1])=[S:2]
product: CC(C)B(O)C(=[SiH2:1])[SH:2]
bonds: broken Si1–H3; formed S2–H3
barrier: 215 ± 2 kJ/mol

reactant: C[CH:1](C)[B:2](C([SiH3])=S)[OH:3]
product: C[CH2:1]C.[SiH3]C(=S)[B:2]=[O:3]
bonds: broken C1–B2, O3–H4; formed C1–H4
barrier: 279 ± 2 kJ/mol

reactant: CC(C)[B:1]([OH:2])[C:3]([SiH3])=S
product: CC(C)[B:1]=[O:2].[SiH3][CH:3]=S
bonds: broken B1–C3, O2–H4; formed C3–H4
barrier: 281 ± 9 kJ/mol

reactant: CCC(C[SiH3])/C(C=[CH2:1])=[CH:2]/C
product: CC[C@@H](C[SiH3])C1=C[CH2:1][C@@H:2]1C
bonds: formed C1–C2
barrier: 202 ± 3 kJ/mol

reactant: C=C/C(=[CH:1]\C)[CH:2](CC)[CH2:3][SiH3:4]
product: C=C/C([CH2:1]C)=[CH:2]\CC.[CH2:3]=[SiH2:4]
bonds: broken C2–C3, Si4–H5; formed C1–H5
barrier: 266 ± 3 kJ/mol

reactant: C/C=C(/C(C[SiH3])C[CH3:3])[CH:2]=[CH2:1]
product: C/C=C1/[C@H](C[SiH3])C[CH2:3][C@H:2]1[CH3:1]
bonds: broken C3–H4; formed C1–H4, C2–C3
barrier: 286 ± 9 kJ/mol

reactant: CCC(C[SiH3])/[C:3]([CH:2]=[CH2:1])=[CH:4]/C
product: CC[C@@H](C[SiH3])[C@:3]12[CH2:1][C@H:2]1[C@H:4]2C
bonds: formed C1–C3, C2–C4
barrier: 293 ± 3 kJ/mol

reactant: CC[SiH:3](C)[CH2:2]/C(N)=[CH:1]/C
product: CC[Si@@H:3](C)[C@@H:1](C)C(N)=[CH2:2]
bonds: broken C2–Si3; formed C1–Si3
barrier: 183 ± 3 kJ/mol

reactant: C/C=C(\[NH2:1])[CH2:2][SiH](C)CC
product: C/C=C(\[NH3+:1])[CH-:2][SiH](C)CC
bonds: broken C2–H3; formed N1–H3
barrier: 291 ± 3 kJ/mol

reactant: CC[SiH](C)C/C(=[CH:1]/C)[NH2:2]
product: CC[SiH](C)CC([CH2:1]C)=[NH:2]
bonds: broken N2–H3; formed C1–H3
barrier: 317 ± 3 kJ/mol

reactant: C/C=[C:1](/C[SiH:3](CC)[CH3:4])[NH2:2]
product: C/C=[C:1](/C[SiH:3](CC)[NH2:2])[CH3:4]
bonds: broken C1–N2, Si3–C4; formed C1–C4, N2–Si3
barrier: 386 ± 3 kJ/mol

reactant: CC[SiH](C)C/[C:2](=[CH:1]/C)[NH2:3]
product: CC[SiH](C)C[C:2]#[C:1]C.[NH3:3]
bonds: broken C1–H4, C2–N3; formed N3–H4
barrier: 483 ± 3 kJ/mol